Isomers, calculated energies in kJ/mol (gas phase, no zero-point energy; best shapes found; machine-learned potential, ±2 kJ/mol)

| isomer | energy |
|---|---|
| C[C@H]1CC(=N)S[C@@H]1C | 0 |
| C[C@H]1C=C(N)S[C@@H]1C | 31 |
| C[C@@H](S)[C@@H](C)CC#N | 31 |
| C/C=C(\C)CC(N)=S | 38 |
| CC(C)C(C)SC#N | 43 |
| C=CC(C)CC(N)=S | 53 |
| CC(=S)C(C)CC=N | 100 |
| C=CC(C)CC(=N)S | 101 |
| C[C@@H](S)[C@@H](C)C=C=N | 139 |

| isomer | energy |
|---|---|
| NCC1=NCCO1 | 0 |
| C/C=N\C(=O)CN | 4 |
| N/C=C1/NCCO1 | 63 |
| C1COC2(CN2)N1 | 118 |
| NCC#[N+][CH-]CO | 214 |